Calculated reactions, lowest barriers found (gas phase, electronic energies; machine-learned potential)

{
  "reactant": "CC1=CBN=NC1=S",
  "reactions_ev": [
    {
      "product": "C/C(C#[S+])=C/BN=[N-]",
      "reaction_energy": -0.53,
      "barrier": 0.58,
      "error": 0.09,
      "type": "ring opening"
    },
    {
      "product": "Cc1cb[nH+]nc1[S-]",
      "reaction_energy": 0.46,
      "barrier": 2.45,
      "error": 0.09,
      "type": "[1,2] hydrogen shift"
    }
  ]
}

---

{
  "reactant": "NCCC(=O)C([O-])c1ccc(N)cc1",
  "reactions_ev": [
    {
      "product": "NCCC(=O)C(O)c1[c-]cc(N)cc1",
      "reaction_energy": 0.79,
      "barrier": 0.85,
      "error": 0.04,
      "type": "[1,4] hydrogen shift"
    },
    {
      "product": "NCC/C([O-])=C(\\O)c1ccc(N)cc1",
      "reaction_energy": -0.17,
      "barrier": 1.95,
      "error": 0.04,
      "type": "[1,2] hydrogen shift"
    },
    {
      "product": "C=C([O-])C(OCN)c1ccc(N)cc1",
      "reaction_energy": 0.22,
      "barrier": 3.21,
      "error": 0.04,
      "type": "[1,4] shift of a group"
    },
    {
      "product": "NCCOC([C-]=O)c1ccc(N)cc1",
      "reaction_energy": 1.78,
      "barrier": 3.24,
      "error": 0.04,
      "type": "[1,3] shift of a group"
    }
  ]
}